Calculated relative energies of isomers, kcal/mol (gas phase, electronic energies; best shapes found)

CC(C/C=C\O)C(=S)S  0.0
C=C[C@H](O)[C@H](C)C(=S)S  4.2 ± 0.6
CC[C@@]1(S)O[C@H]2C[C@H]2S1  11.1 ± 0.6
CCC(=S)S[C@@H]1C[C@@H]1O  13.1 ± 0.6
C/C=C(/S)S[C@@H]1C[C@@H]1O  23.0 ± 0.6
C/C=C(/[S-])[SH+]C1CC1O  51.2 ± 0.6

CC1=C(N)C=C(F)C1  0.0
C=C1CC(F)=CC1N  8.2 ± 0.6
C=C(F)CC(=C)C=N  15.7 ± 0.6
C[C@@]12CC(F)=C[C@@H]1N2  15.9 ± 0.6
C[C@@]12C=C(F)[C@@H]1[C@@H]2N  48.2 ± 0.6
C=C1CC(F)=[C-]C1[NH3+]  75.0 ± 0.6

N#C/C=C1/C=CC1  0.0
C=CCC#CC#N  8.6 ± 0.5
C=CC=C=C=C=N  34.5 ± 0.5
N=C=C=C1C=CC1  38.4 ± 0.5
N=C=CC1=CC=C1  58.1 ± 0.5
N=C=C1[C@H]2C=C[C@@H]12  59.8 ± 0.5

CC(=O)C/C(C)=C/Cl  0.0
C/C(O)=C\C(C)=C\Cl  8.8 ± 0.6
C=C(O)/C=C(/C)CCl  10.3 ± 0.6
CC1=C[C@@](C)(O)[C@@H]1Cl  15.4 ± 0.6

BC(C)(C=O)c1cccs1  0.0
CC(C1=[O+][BH2-]1)c1cccs1  7.0 ± 0.7
C/C(C1=[S+]C=CC1)=C1/[BH2-]O1  12.6 ± 0.7
[BH3-]C(C)(C#[O+])c1cccs1  20.0 ± 0.7

C=C(/C=C\C(=O)O)CC  0.0
CCC(C)=C=CC(=O)O  6.8 ± 0.4
CC1=C(C=C(O)O)C1C  42.0 ± 0.4
C/C=C(\C)C1=CC1(O)O  49.4 ± 0.4

C[C@@H]1NN1[C@@H](O)F  0.0
C/C=[NH+]/[N-]C(O)F  5.9 ± 0.5
CC1[NH2+]N1[C-](O)F  72.6 ± 0.5

CCC(=O)NC=C=N  0.0
CCC(=O)C(N)=C=N  3.8 ± 0.6
CCC(=O)NC#CN  12.7 ± 0.6
CCC1(O)NC1=C=N  41.9 ± 0.6
CC/C(O)=C(\[NH-])C#[NH+]  57.0 ± 2.1

CC1=C(CN)NNCC1  0.0
C[C@@H]1CCNN[C@]12CN2  10.2 ± 0.6
C=C/C(C)=C(/CN)NN  14.8 ± 0.6

BN(C)C(C)=C=O  0.0
BN=C=C(C)OC  19.9 ± 0.5
BN(C)C#COC  41.7 ± 0.5
COC1[BH-]2C1=[N+]2C  52.8 ± 0.5